Calculated reactions and barriers (gas phase, no zero-point energy; relative to separate molecules; products apart, ions in contact; machine-learned potential)

reactant: C([CH2:1]C1CS1)#[N:2].CO[CH:4]=[CH2:3]
product: CO[C@@H:4]([N:2]=C=[CH:1][C@H]1CS1)[CH3:3]
bonds: broken C1–H5; formed N2–C4, H5–C3
barrier: 158 ± 3 kJ/mol
reaction energy: 16 ± 3 kJ/mol

reactant: C=[N+](C)[O-:4].CC(C)(C)[CH:3]1[CH2:1][S:2]1
product: C=[N+](C)[O:4][S-:2].CC(C)(C)[CH:3]=[CH2:1]
bonds: broken C1–S2, S2–C3; formed S2–O4
barrier: 149 ± 3 kJ/mol
reaction energy: 187 ± 3 kJ/mol

reactant: CC(C)(C)C1[CH2:1][S:2]1.C[N+](=[CH2:3])[O-:4]
product: CN1[CH2:3][S:2]C(C(C)(C)C)[CH2:1][O:4]1
bonds: broken C1–S2; formed C1–O4, S2–C3
barrier: 161 ± 4 kJ/mol
reaction energy: -111 ± 3 kJ/mol

reactant: CC(C)(C)[CH:3]1[CH2:1][S:2]1.C[N+](=[CH2:4])[O-:5]
product: CN([CH2:4][S:2][C:3](C(C)(C)C)=[CH2:1])[OH:5]
bonds: broken C1–S2, C3–H6; formed S2–C4, H6–O5
barrier: 212 ± 9 kJ/mol
reaction energy: -66 ± 3 kJ/mol

reactant: C=[N+](C)[O-:5].C[C:3](C)([CH:2]1C[S:1]1)[CH3:4]
product: C=[N+](C)[O:5][CH3:4].C[C:3](C)=[CH:2]C[S-:1]
bonds: broken S1–C2, C3–C4; formed C4–O5
barrier: 309 ± 3 kJ/mol
reaction energy: 200 ± 3 kJ/mol

reactant: C([CH:1]1CS1)#[CH:2].[CH2:3]=[PH:4]
product: C(=[C:1]1CS1)=[CH:2][PH:4][CH3:3]
bonds: broken C1–H5; formed C2–P4, H5–C3
barrier: 69 ± 2 kJ/mol
reaction energy: -111 ± 2 kJ/mol

reactant: C1([C:3]#[CH:4])[CH2:1][S:2]1.[CH2:5]=[PH:6]
product: C12[CH2:1][CH2:5][PH:6][CH:4]=[C:3]1[S:2]2
bonds: broken C1–S2; formed C1–C5, S2–C3, C4–P6
barrier: 144 ± 9 kJ/mol
reaction energy: -212 ± 2 kJ/mol

reactant: C1SC1C[C:1]#[CH:2].C[N+](=[CH2:3])[O-:4]
product: CN1[CH2:3][C:1](CC2CS2)=[CH:2][O:4]1
bonds: formed C1–C3, C2–O4
barrier: 65 ± 3 kJ/mol
reaction energy: -191 ± 3 kJ/mol

reactant: C#CCC1[CH2:1][S:2]1.C[N+](=[CH2:3])[O-:4]
product: C#CCC1[CH2:1][O:4]N(C)[CH2:3][S:2]1
bonds: broken C1–S2; formed C1–O4, S2–C3
barrier: 159 ± 3 kJ/mol
reaction energy: -113 ± 3 kJ/mol

reactant: C#CC[CH:1]1CS1.C[N+](=[CH2:2])[O-:3]
product: C#CC[C:1]1([CH2:2]N(C)[OH:3])CS1
bonds: broken C1–H4; formed C1–C2, H4–O3
barrier: 167 ± 3 kJ/mol
reaction energy: -95 ± 3 kJ/mol